Isomers, calculated energies in kJ/mol (gas phase, no zero-point energy; best shapes found; from a machine-learned potential)

C/C(=N/O)C(S)C#CF < C[C@@]1(NO)S[C@@H]1C#CF < C=C(NO)C(S)C#CF
0, 38 ± 3, 63 ± 3

C[C+]1CCCC(F)C1 < FCC1C[CH+]CCC1 < FC[C+]1CCCCC1
0, 42 ± 2, 48 ± 2

[O-]/N=C1\CCOC=[NH+]1 < O=N[C@@]12CCO[C@@H]1N2 < O=NC1(CCO)C=N1
0, 24 ± 2, 98 ± 2

CN(CC(F)(F)F)C([O-])=S < CS/C([O-])=N\CC(F)(F)F < CO/C([S-])=N/CC(F)(F)F < [CH2-][OH+]/C([S-])=N/CC(F)(F)F
0, 37 ± 3, 53 ± 3, 362 ± 3

CP1CC=CN1 < CC1[CH-][NH+]=PC1 < C=PC/C=C\N < C=PCCC=N
0, 96 ± 2, 118 ± 2, 120 ± 2

C=C1CC=CC12CC2 < C=CC=C(C=C)C=C < C#C/C=C(/C=C)CC < C=C=C=C(C=C)CC < C=C=CC1(C=C)CC1
0, 27 ± 1, 74 ± 1, 109 ± 1, 126 ± 1

S[C@@H]1SC[C@@H](Cl)S1 < S[C@@H]1SC[C@H](Cl)S1 < S=CSCC(S)Cl < S=CSC(Cl)CS < S=CSC(S)CCl
0, 1 ± 2, 40 ± 2, 50 ± 2, 51 ± 2

C=CCSC(=S)CC < CCC(=S)CCC=S < CCC(=S)SC1CC1 < C/C=C(\S)SC1CC1 < CCC(=S)[SH+][C-]1CC1
0, 15 ± 2, 26 ± 2, 66 ± 2, 341 ± 2

CC1=[O+]C(Cl)(CO)O[BH2-]1 < [BH3-]/[O+]=C(/Cl)COC(C)=O < [BH3-][OH+]C1(Cl)COC(=C)O1
0, 48 ± 3, 164 ± 3

C[O+](Cc1cccs1)C(C)(C)C < CC(C)C[O+](C)Cc1cccs1 < C=C1CC=C[S+]1COC(C)(C)C
0, 18 ± 4, 35 ± 4